Loss of hydrogen bromide, calculated (gas phase, no zero-point energy; products apart; closed-shell steps only; ±0.6 kcal/mol)

(barrier, reaction energy; kcal/mol)
- CC=C=C1CCC1Br → Br.CC#CC1=CCC1: 43.2, 18.5
- S=C1CCC(Br)[SiH2]1 → Br.S=C1CC=C[SiH2]1: 54.9, 17.5
- SC/N=C1/NC1Br → Br.SC/N=C1C=N\1: 48.3, 24.8
- C=C(F)C(OC)C(=O)Br → Br.C=C(F)C(=C=O)OC: 47.4, 32.8
- C[C@H](Cl)C[C@H]1C[C@@]1(N)Br → Br.CC(Cl)CC1=C(N)C1: 75.2, 41.5
- C[C@H](Cl)C[C@H]1C[C@@]1(N)Br → Br.C[C@H](Cl)C[C@H]1CC1=N: 35.2, 29.6